Partners for NCCS(=O)(=O)Cl: lowest computed barriers found (electronic energies, gas phase; relative to the pair in contact; products in contact; closed-shell steps only; ±3 kJ/mol)

barrier and reaction energy in kJ/mol
azide ion → NCC=S(=O)([O-])Cl.[N-]=[N+]=N   51   46
nitronium → O=S1(O)=[NH+]CC1.O=[N+]([O-])Cl   269   13
acetaldehyde enolate → C=CO.NCC=S(=O)([O-])Cl   19   -8
acetate → CC(=O)OS(=O)(=O)CCN.[Cl-]   33   -152
bromide → NCCS(=O)(=O)Br.[Cl-]   80   19